Calculated reactions, lowest barriers found (electronic energies, gas phase; products apart; closed-shell steps only)

# CC#CC(CC=O)CC(C)(C)C
  CC#CC(/C=C/O)CC(C)(C)C   ΔE +39 ± 2 kJ/mol; barrier 294 ± 2 kJ/mol
  CC1=CC(CC=O)CC(C)(C)C1   ΔE -143 ± 2 kJ/mol; barrier 333 ± 2 kJ/mol
  C#CC.CC(C)(C)/C=C/CC=O   ΔE +106 ± 2 kJ/mol; barrier 442 ± 2 kJ/mol

---

# C#CCC(CC=O)OC(F)(F)F
  C=C=C.O=C/C=C/OC(F)(F)F   ΔE +99 ± 4 kJ/mol; barrier 231 ± 4 kJ/mol
  C=C1CC(OC(F)(F)F)C=CO1   ΔE -85 ± 4 kJ/mol; barrier 273 ± 9 kJ/mol
  C#CCC(/C=C/O)OC(F)(F)F   ΔE +37 ± 4 kJ/mol; barrier 294 ± 4 kJ/mol

---

# BC(C)(N)C/C=C(/C)OC
  C[BH2-]C(=[NH2+])C/C=C(/C)OC   ΔE -22 ± 3 kJ/mol; barrier 42 ± 3 kJ/mol

---

# CC#CC1=CC=C(O)C1Cl
  CC#CC1C=CC(O)=C1Cl   ΔE +12 ± 3 kJ/mol; barrier 153 ± 3 kJ/mol
  CC#CC1=CCC(=O)C1Cl   ΔE -34 ± 3 kJ/mol; barrier 282 ± 3 kJ/mol
  C=C=C=C1CC=C(O)C1Cl   ΔE +55 ± 3 kJ/mol; barrier 313 ± 3 kJ/mol
  CC#C[C@H]1C=CC(=O)[C@@H]1Cl   ΔE -27 ± 3 kJ/mol; barrier 362 ± 3 kJ/mol
  CC#C/C(=C/C=C=O)CCl   ΔE +40 ± 3 kJ/mol; barrier 369 ± 3 kJ/mol